Computed reactions, easiest found (gas phase, no zero-point energy; relative to separate molecules; products apart, ions in contact; closed-shell steps only)

Reactions of CB1NCNCC1C
→ C[B-]1=C(C)C[NH2+]CN1: ΔE = +224 ± 2 kJ/mol; Ea = 278 ± 2 kJ/mol
→ C[B-]1=NC[NH2+]CC1C: ΔE = +185 ± 2 kJ/mol; Ea = 281 ± 2 kJ/mol
→ C=NCC(C)B(C)N: ΔE = +42 ± 2 kJ/mol; Ea = 287 ± 2 kJ/mol
→ C.CC1B=NCNC1: ΔE = +250 ± 2 kJ/mol; Ea = 345 ± 2 kJ/mol
→ CB=NCNCCC: ΔE = +110 ± 2 kJ/mol; Ea = 373 ± 2 kJ/mol
→ C=NCNB(C)CC: ΔE = +73 ± 2 kJ/mol; Ea = 437 ± 2 kJ/mol


Reactions of C#C/C(C)=C1/COCN1
→ C=C=C(C)C1=NCOC1: ΔE = -42 ± 3 kJ/mol; Ea = 166 ± 3 kJ/mol


Reactions of CC=C=C1CC(N)C1
→ C=C(/C=C/C)CC=N: ΔE = -103 ± 2 kJ/mol; Ea = 186 ± 2 kJ/mol
→ C=C(/C=C\C)CC=N: ΔE = -85 ± 2 kJ/mol; Ea = 186 ± 2 kJ/mol
→ CC=C=C(C)CC=N: ΔE = -44 ± 2 kJ/mol; Ea = 365 ± 2 kJ/mol


Reactions of CC(=S)[C@]1(ON)OC[C@@H]1N
→ C/C(S)=C(/ON)OCC=N: ΔE = +22 ± 3 kJ/mol; Ea = 152 ± 3 kJ/mol
→ C[C@@]1(S)N[C@H]2CO[C@]21ON: ΔE = +47 ± 3 kJ/mol; Ea = 161 ± 3 kJ/mol
→ C=O.CC(=S)/C(=C\N)ON: ΔE = +25 ± 3 kJ/mol; Ea = 226 ± 9 kJ/mol
→ C=CN.CC(=S)C(=O)ON: ΔE = -30 ± 3 kJ/mol; Ea = 240 ± 3 kJ/mol


Reactions of CCC[C@H](F)[C@]1(N)CCN1
→ CCCC(F)C(=N)CCN: ΔE = -34 ± 3 kJ/mol; Ea = 241 ± 3 kJ/mol
→ CCCC(F)C1=NCC1.N: ΔE = +67 ± 3 kJ/mol; Ea = 270 ± 3 kJ/mol
→ CCC/C(F)=C1/CCN1.N: ΔE = +92 ± 3 kJ/mol; Ea = 339 ± 3 kJ/mol


Reactions of C1N[C@H]2C[C@H]2O1.CC(S)C=C=O
→ C[C@H](S)CC(=O)N1CO[C@@H]2C[C@@H]21: ΔE = -173 ± 4 kJ/mol; Ea = 134 ± 4 kJ/mol


Reactions of N[C@H]1NN1[C@H](N)Cl
→ N/C=N/NC=[NH2+].[Cl-]: ΔE = -131 ± 2 kJ/mol; Ea = 86 ± 2 kJ/mol
→ [NH-]N(C=[NH2+])C(N)Cl: ΔE = +34 ± 2 kJ/mol; Ea = 173 ± 2 kJ/mol
→ Cl.N=CN/N=C/N: ΔE = -26 ± 2 kJ/mol; Ea = 272 ± 2 kJ/mol


Reactions of COC1COP1C
→ C=COC.CP=O: ΔE = +31 ± 2 kJ/mol; Ea = 194 ± 2 kJ/mol
→ C=PC(CO)OC: ΔE = +75 ± 2 kJ/mol; Ea = 229 ± 2 kJ/mol
→ CO/C=C/OPC: ΔE = +28 ± 2 kJ/mol; Ea = 247 ± 2 kJ/mol
→ C=O.CO/C=P/C: ΔE = +115 ± 2 kJ/mol; Ea = 260 ± 2 kJ/mol
→ CO.CP12=CC1O2: ΔE = +60 ± 2 kJ/mol; Ea = 315 ± 2 kJ/mol
→ COC(C=O)PC: ΔE = +12 ± 2 kJ/mol; Ea = 334 ± 2 kJ/mol
→ CO[C-]1C[OH+]P1C: ΔE = +358 ± 2 kJ/mol; Ea = 362 ± 2 kJ/mol